[R]CS(=O)(=O)Cl with cyclopentadiene ([4+2] cycloaddition): calculated barriers for 5 substituents R (gas phase, no zero-point energy; relative to separate molecules; closed-shell steps only; lowest routes found; machine-learned potential, ±0.9 kcal/mol)

R = aminomethyl: C1=CCC=C1.NCCS(=O)(=O)Cl → NCCS1(=O)(Cl)OC2C=CC1C2

barrier, reaction energy (kcal/mol)
R = cyanomethyl, 50.4, 37.4
R = amino, 53.2, 35.2
R = trifluoromethyl, 53.7, 27.5
R = cyclobutyl, 55.8, 42.9
R = aminomethyl, 56.5, 38.8